Calculated barriers (gas phase, no zero-point energy; relative to separate molecules; closed-shell steps only; from a machine-learned potential)

{"reactant": "CC[Si@](C)(O)N1SS[C@H]1N", "reactions_kj_mol": [{"product": "CC[Si](C)(O)N(C=[NH2+])S[S-]", "barrier": 31, "error": 3, "type": "ring opening"}, {"product": "CC[Si](C)(O)NSSC=N", "barrier": 155, "error": 9}, {"product": "CC[Si](C)(O)N=S.NC=S", "barrier": 175, "error": 10, "type": "retro-[2+2] cycloaddition"}]}

* * *

{"reactant": "B/C(O)=C/C=C.N#CC1CP1O", "reactions_kj_mol": [{"product": "BC(=O)[C@H](C=C)C(=N)[C@H]1CP1O", "barrier": 126, "error": 4, "type": "addition"}]}

* * *

{"reactant": "C=C(S)C(C)CC", "reactions_kj_mol": [{"product": "CCC(C)C(C)=S", "barrier": 226, "error": 2, "type": "[1,3] hydrogen shift"}, {"product": "C/C=C(/C)S.C=C", "barrier": 238, "error": 2, "type": "loss of ethylene"}, {"product": "CC[C@H](C)[C@H]1CS1", "barrier": 242, "error": 9}, {"product": "C=C=S.CCCC", "barrier": 321, "error": 2}, {"product": "C#CC(C)CC.S", "barrier": 354, "error": 2, "type": "loss of hydrogen sulfide"}, {"product": "C[C@H]1CC[C@@]1(C)S", "barrier": 416, "error": 2}]}

* * *

{"reactant": "CC#C/C(O)=C\\N(C)O", "reactions_kj_mol": [{"product": "CC1=[C-]C(O)=C[N+]1(C)O", "barrier": 113, "error": 3, "type": "ring closure (ring of 5)"}, {"product": "CC#CC(=O)/C=N/C.O", "barrier": 199, "error": 9, "type": "loss of water"}]}

* * *

{"reactant": "C=C1N[C@](C)(CC)[C@H]1N", "reactions_kj_mol": [{"product": "CC[C@]1(C)[C@@H](N)[C@@H]2CN21", "barrier": 318, "error": 3}, {"product": "C#C[C@H](N)[C@](C)(N)CC", "barrier": 363, "error": 3}]}

* * *

{"reactant": "CC/C(C)=C(\\Br)N(O)CC", "reactions_kj_mol": [{"product": "C=C(CC)/C(Br)=N/CC.O", "barrier": 172, "error": 9, "type": "loss of water"}]}